Loss of water, calculated (gas phase, no zero-point energy; products apart; closed-shell steps only; from a machine-learned potential)

barrier, reaction energy in eV
O=C(Cl)CC1(O)NCN1>>O.O=C(Cl)CC1=NCN1  2.02 ± 0.03  0.53 ± 0.03
N=C[C@H](F)N1/C(=N/O)[C@H]1O>>N=CC(F)N1C=C1N=O.O  3.37 ± 0.03  2.74 ± 0.03
C=C(C)C(C)(O)P(C)O>>C=C(C)C(=C)P(C)O.O  3.02 ± 0.03  0.53 ± 0.03
CC(N)(O)C[SiH3]>>CC(=N)C[SiH3].O  2.40 ± 0.02  0.46 ± 0.02
C[C@H](F)[C@@](C)(O)P>>CC(=P)C(C)F.O  2.24 ± 0.02  0.49 ± 0.02
C[SiH2]/C=C/O>>C#C[SiH2]C.O  3.40 ± 0.02  1.02 ± 0.02
C[C@H](S)[C@@](O)(S)C(=O)S>>CC(S)C(=S)C(=O)S.O  1.57 ± 0.03  0.51 ± 0.03
CCS[C@](N)(O)[C@@H](C)Br>>CCS/C(N)=C(/C)Br.O  2.54 ± 0.03  0.69 ± 0.03
CC(O)C(C)(C)CCl>>C=CC(C)(C)CCl.O  2.98 ± 0.02  0.68 ± 0.02
O=C1SCCN(O)C1=O>>O.O=C1N=CCSC1=O  3.04 ± 0.03  -0.57 ± 0.03
CC#C/N=N\CCO>>C=C/N=N\C#CC.O  2.71 ± 0.02  0.47 ± 0.03
CCCN(O)CC=S>>CC/C=N/CC=S.O  2.55 ± 0.02  -1.09 ± 0.02
CC1=C=CCN(O)C1C>>CC1=C=CC=NC1C.O  2.79 ± 0.03  -1.11 ± 0.03
CNC(C)(O)/C(F)=C\O>>C=C(NC)/C(F)=C\O.O  2.57 ± 0.03  0.47 ± 0.03
N=C(SCF)N(O)C(O)NS>>N=C(SCF)N(O)/C=N/S.O  2.53 ± 0.04  0.58 ± 0.03